[1,5] hydrogen shift: 10 computed examples (gas phase, no zero-point energy; closed-shell steps only)

(barrier, reaction energy; eV)
- C/C(Br)=C/N=C/CF → C=C(Br)/C=N/CCF: 3.86 ± 0.03, 0.06 ± 0.02
- CONCC1=C(C=C=C=O)N1 → CONCC1=NC/1=C\C=C=O: 0.99 ± 0.03, -1.51 ± 0.03
- CC1CC(N)=C1C(=O)F → CC1CC(=N)/C1=C(\O)F: 0.95 ± 0.03, 0.83 ± 0.03
- CCC1=C(C(C)=N)CC1 → C/C=C1/CC/C1=C(\C)N: 1.59 ± 0.03, 0.17 ± 0.03
- C=C/C=C1\CCNC1 → C/C=C/C1=CCNC1: 3.07 ± 0.03, -0.11 ± 0.02
- O=C(Br)C(=S)C1=CC1 → O=C(Br)C(S)=C1C=C1: 1.90 ± 0.03, -0.25 ± 0.02
- N#C/C(=C\C[SiH3])CF → N=C=C(/C=C\[SiH3])CF: 2.70 ± 0.02, 1.18 ± 0.02
- C=C=C(O)C(=C)C=C=O → C#C/C(O)=C(\C)C=C=O: 2.05 ± 0.02, -0.18 ± 0.02
- C/C=C(\C=O)C([SiH3])CC → C/C=C(\C=[OH+])C([SiH2-])CC: 2.63 ± 0.09, 2.39 ± 0.09
- CC([O-])(O)Cc1ccco1 → CC(O)(O)Cc1[c-]cco1: 0.85 ± 0.02, 0.69 ± 0.02